Reactions found by calculation (electronic energies, gas phase; relative to separate molecules; products apart, ions in contact; closed-shell steps only; from a machine-learned potential)

C=C(F)O[NH2:1].O=C1PC[C:2]1=S>>C=C(F)O[NH2+:1][C:2]1([S-])CPC1=O
formed N1–C2
barrier 0.36 ± 0.03 eV, reaction energy 0.13 ± 0.03 eV

NO[C:2](F)=[CH2:1].S=C1C[PH:4]C1=[O:3]>>NO[C:2](F)([CH3:1])[O:3]C1=[P:4]CC1=S
broken P4–H5; formed C1–H5, C2–O3
barrier 0.82 ± 0.03 eV, reaction energy -1.40 ± 0.03 eV

NO[C:2](F)=[CH2:1].O=C1P[CH2:3]C1=[S:4]>>NO[CH:2](F)[CH2:1][S:4]C1=[CH:3]PC1=O
broken C3–H5; formed C1–S4, C2–H5
barrier 1.34 ± 0.03 eV, reaction energy -1.28 ± 0.03 eV

* * *

CCC[C@@H](C)[C@:1](C)([PH2:2])[O:3]N>>CCCC(C)[C:1](C)=[PH:2].N[OH:3]
broken C1–O3, P2–H4; formed O3–H4
barrier 2.24 ± 0.03 eV, reaction energy 0.57 ± 0.03 eV

* * *

C(N=[NH:2])=[CH2:1].N=C(S)O[C:4]#[N:3]>>N=C(S)O[C:4]1=[N:3][CH2:1]C=N[NH:2]1
formed C1–N3, N2–C4
barrier 0.75 ± 0.03 eV, reaction energy -2.19 ± 0.03 eV

C=CN=N.N#CO[C:1](=[NH:2])[SH:3]>>C=CN=N.N#CO[C:1]#[N:2].[SH2:3]
broken C1–S3, N2–H4; formed S3–H4
barrier 2.08 ± 0.03 eV, reaction energy 1.47 ± 0.03 eV

* * *

O=[N:1]SC1CN(CBr)[NH:2]1>>[O-][NH:1]SC1C[N+](CBr)=[N:2]1
broken N2–H3; formed N1–H3
barrier 1.77 ± 0.09 eV, reaction energy 1.31 ± 0.09 eV

O=NS[CH:1]1[CH2:2][N:3](CBr)[NH:4]1>>BrC[N:3]=[CH2:2].O=NS[CH:1]=[NH:4]
broken C1–C2, N3–N4
barrier 1.92 ± 0.09 eV, reaction energy -0.41 ± 0.03 eV

O=[N:1][S:2]C1CN([CH2:3]Br)N1>>Br/[CH:3]=[N+]1/CC([SH:2])N1.O=[N-:1]
broken N1–S2, C3–H4; formed S2–H4
barrier 2.22 ± 0.09 eV, reaction energy 1.92 ± 0.09 eV

BrCN1N[CH:3]([S:2]N=[O:1])[CH2:4]1>>BrCN1N[CH:3]=[CH:4]1.N([OH:1])=[S:2]
broken S2–C3, C4–H5; formed O1–H5
barrier 2.29 ± 0.03 eV, reaction energy 1.45 ± 0.03 eV

O=NSC1[CH2:1]N(CBr)[NH:2]1>>O=NSC1[CH:1]=[N+](CBr)[N-:2]1.[H:3][H:4]
broken C1–H3, N2–H4; formed H3–H4
barrier 3.32 ± 0.03 eV, reaction energy 2.49 ± 0.03 eV

* * *

C[C@H]1[C@@H]([BH2:1])[NH:2][C@@H]1C>>CC1C(C)[NH+:2]2C1[BH2-:1]2
formed B1–N2
barrier 0.09 ± 0.02 eV, reaction energy -0.71 ± 0.02 eV

C[C@H]1N[C@H:2]([BH2:1])[C@@H:3]1C>>C[C@H]1[NH+]=[CH:2][BH2-:1][C@@H:3]1C
broken C2–C3; formed B1–C3
barrier 0.50 ± 0.02 eV, reaction energy -1.02 ± 0.02 eV

C[C@@H]1[C@@H](C)[NH:3][C@@H:2]1[BH2:1]>>C[C@@H]1[C@@H](C)[NH:3][BH:1][CH2:2]1
broken B1–H4, C2–N3; formed B1–N3, C2–H4
barrier 1.29 ± 0.02 eV, reaction energy -3.11 ± 0.02 eV

* * *

CC1CCC(=[C:1]=S)/C1=[CH:2]/S>>C[C@@H]1CCC2=C1[C@@H:2](S)[C:1]2=S
formed C1–C2
barrier 1.55 ± 0.03 eV, reaction energy 0.57 ± 0.03 eV

CC1CCC(=[C:1]=[S:2])/[C:3]1=C/[SH:4]>>C[C@@H]1CCC2=[C:1]([SH:2])[C@@:3]21C=[S:4]
broken S4–H5; formed C1–C3, S2–H5
barrier 2.16 ± 0.03 eV, reaction energy 1.61 ± 0.03 eV

CC1CCC(=[C:1]=S)/C1=C/[SH:2]>>CC1CCC([CH:1]=S)=C1C=[S:2]
broken S2–H3; formed C1–H3
barrier 2.62 ± 0.09 eV, reaction energy -0.35 ± 0.03 eV

CC1CCC(=C=S)/[C:1]1=C/[SH:2]>>C[C@@H]1CCC(=C=S)[C@@H:1]1C=[S:2]
broken S2–H3; formed C1–H3
barrier 2.68 ± 0.03 eV, reaction energy 0.22 ± 0.03 eV

S=C=C1CC[CH:2]([CH3:1])/C1=C\[SH:3]>>S=C=C1CC[CH:2]=C1C=[S:3].[CH4:1]
broken C1–C2, S3–H4; formed C1–H4
barrier 2.83 ± 0.03 eV, reaction energy 0.72 ± 0.03 eV

C[CH:1]1/C(=C\[SH:3])C(=C=S)C[CH2:2]1>>C/[CH:1]=C(/C=[S:3])C(=C=S)C[CH3:2]
broken C1–C2, S3–H4; formed C2–H4
barrier 3.74 ± 0.03 eV, reaction energy 0.60 ± 0.03 eV